[R]C1(C)OCCO1: computed barriers against R (gas phase, no zero-point energy; closed-shell steps only; lowest routes found)

R = acetamido: CC(=O)NC1(C)OCCO1 → C=C(NC(C)=O)OCCO

| R | barrier (kcal/mol) | reaction energy (kcal/mol) |
|---|---|---|
| dimethylphosphino | 63.5 ± 0.6 | 10.8 ± 0.6 |
| mercapto | 64.9 ± 0.5 | 15.9 ± 0.5 |
| methoxycarbonyl | 66.9 ± 0.4 | 12.6 ± 0.4 |
| cyanomethyl | 69.7 ± 0.6 | 17.2 ± 0.6 |
| methylthio | 67.1 ± 0.6 | 17.8 ± 0.6 |
| cyclopropyl | 62.5 ± 0.4 | 13.7 ± 0.4 |
| trifluoromethyl | 73.0 ± 0.7 | 16.2 ± 0.7 |
| 2-furyl | 65.6 ± 0.4 | 10.8 ± 0.4 |
| hydroxymethyl | 64.8 ± 0.3 | 17.4 ± 0.3 |
| dimethylamino | 48.8 ± 0.7 | 16.6 ± 0.6 |
| 4-(trifluoromethyl)phenyl | 66.9 ± 1.1 | 13.3 ± 1.1 |
| chloro | 75.7 ± 0.5 | 23.0 ± 0.5 |
| cyclobutyl | 63.1 ± 0.4 | 15.9 ± 0.4 |
| acetyl | 74.4 ± 0.4 | 13.3 ± 0.4 |
| formyl | 65.2 ± 0.3 | 10.6 ± 0.3 |
| acetamido | 60.4 ± 0.7 | 14.9 ± 0.7 |
| difluoromethyl | 72.3 ± 0.6 | 20.8 ± 0.6 |
| amino | 51.3 ± 0.5 | 14.9 ± 0.5 |
| methyl | 64.7 ± 0.3 | 13.0 ± 0.3 |
| allyl | 65.8 ± 0.4 | 16.2 ± 0.4 |
| 2-oxopropyl | 68.0 ± 0.4 | 13.0 ± 0.4 |
| tert-butyl | 63.1 ± 0.4 | 15.4 ± 0.4 |
| fluoromethyl | 68.2 ± 0.6 | 17.1 ± 0.6 |